Computed reactions, easiest found (gas phase, electronic energies; reactants and products apart; closed-shell steps only; machine-learned potential)

From C=C(CF)NO
1. N=C(CO)CF; barrier 205 ± 2 kJ/mol, reaction energy -158 ± 2 kJ/mol
2. C/C(CF)=N/O; barrier 236 ± 2 kJ/mol, reaction energy -59 ± 2 kJ/mol
3. ONC1(F)CC1; barrier 308 ± 9 kJ/mol, reaction energy 24 ± 2 kJ/mol
4. C/C(=C/F)NO; barrier 311 ± 2 kJ/mol, reaction energy 0 ± 2 kJ/mol

From CC#CC1CC(C)=C(C)C1=O
1. CC1=C=C2CC(C)=C(C)C2O1; barrier 320 ± 2 kJ/mol, reaction energy 188 ± 2 kJ/mol
2. CC1=C[C@H]2C=C(C)[C@]1(C)C2=O; barrier 410 ± 2 kJ/mol, reaction energy -36 ± 2 kJ/mol

From COS(=O)(=O)OCC(=O)O.O=[O+][O-]
1. COS(=O)(=O)OC(OOO)C(=O)O; barrier 126 ± 9 kJ/mol, reaction energy -191 ± 4 kJ/mol
2. COS(=O)(=O)OCC1(O)OOOO1; barrier 150 ± 4 kJ/mol, reaction energy 78 ± 4 kJ/mol
3. COS1(=O)(OCC(=O)O)OOOO1; barrier 270 ± 4 kJ/mol, reaction energy 241 ± 4 kJ/mol

From CNN/C(=N/Br)C(=O)OO
1. CN/N=C(/NBr)C(=O)OO; barrier 184 ± 3 kJ/mol, reaction energy 20 ± 3 kJ/mol
2. C=N.N=C(NBr)C(=O)OO; barrier 203 ± 3 kJ/mol, reaction energy -6 ± 3 kJ/mol
3. CNN=C=NBr.O=COO; barrier 362 ± 3 kJ/mol, reaction energy 110 ± 3 kJ/mol